Computed reactions and their energies (gas phase, no zero-point energy; relative to separate molecules; closed-shell steps only; ±0.8 kcal/mol)

reaction, reaction energy (kcal/mol)
CSN1C=C(C=N)S1>>CS/N=C/C(=S)C=N,-21
C=C(OC)C(=C=O)CNCC>>CCNC1C(=O)/C1=C(/C)OC,21
C=C(OC)C(=C=O)CNCC>>C=C(OC)C1CNCCC1=O,-21
C=C/C=C/OC.FC(F)(F)OCN=C=S>>CO/C=C/CCC(=S)/N=C/OC(F)(F)F,-11
C=C/C=C/OC.FC(F)(F)OCN=C=S>>CO/C=C/C(C)C(=S)/N=C/OC(F)(F)F,-13
C=C/C=C/OC.FC(F)(F)OCN=C=S>>COC=C=CCS/C=N\COC(F)(F)F,12
NN.O=CCN=C=S>>NNC(O)CN=C=S,-20
Br.NCCN=C=S>>NCC/N=C(/S)Br,0
CBC.NCN=C=S>>CB(C)S/C=N/CN,-30